Calculated reactions (gas phase, electronic energies; closed-shell steps only; machine-learned potential, ±3 kJ/mol)

product, barrier (kJ/mol)

CC(=O)OCC1=C(Cl)SB1
C=C1BSC1(Cl)OC(C)=O	123
C=C(BOC(C)=O)C(=S)Cl	156
B/C(=C/OC(C)=O)C(=S)Cl	229
B/C(=C\OC(C)=O)C(=S)Cl	270
C=C1OC[C@@H]2BS[C@@]2(Cl)O1	302

* * *

C#C/C(=C/N)C(O)OC
C#C/C(C=O)=C/N.CO	203

* * *

CC(C)(C)CC(O)S
CC(C)(C)CC=S.O	174
CC(C)(C)CC=O.S	194
CC(C)(C)/C=C/O.S	252
CC(C)(C)C.OC=S	343
CC(C)(C)CC(O)=S.[H][H]	347
CC(C)(C)C(O)CS	369
C.CC1(C)CC(O)S1	372
CC(C)(C)C.O=CS	378

* * *

CC1=C(Cl)N(N)O1
CC(=O)/C(Cl)=N/N	4
CC#CCl.NN=O	267

* * *

COCCCC(C)(C)N=C=N
C=CCOC.CC(C)=NC=N	282
COCC1CC(C)(C)N=C1N	322
COCCCC(C)(C)NC#N	344
C=O.CCCC(C)(C)N=C=N	359
C.COCCC/C(C)=N/C#N	368
COCCCC(=N)N=C(C)C	403

* * *

N/C(Cl)=N/Cc1noc(=O)o1
Cl.N=C=NCc1noc(=O)o1	149
N/C(Cl)=N/CN=C=O.O=C=O	179
N=C(Cl)NCc1noc(=O)o1	206
N/C(Cl)=N/CC#[N+][O-].O=C=O	209
N=C=NC/C(Cl)=N/OC(=O)O	337